Isomers by computed energy, kcal/mol (gas phase, no zero-point energy; best shapes found; ±0.6 kcal/mol)

isomer,energy
BOCCCCCC(=S)Br,0
S=C(Br)CCCC1[BH2-][OH+]C1,35
S/C(Br)=C\CCC1[BH2-][OH+]C1,40

isomer,energy
N#CC1(CO)CCCP(O)C1,0
CC1(C#N)COCCP(O)C1,11
C=C1C(=N)C(C)(CO)CP1O,15
C=CP1CC(C)(CO)C(=N)O1,16
C=CP(O)CC(C)(C#N)CO,21

isomer,energy
C[C@H]1CCN=C[C@H]1S,0
C[C@H]1CCN[C@H]2S[C@@H]12,2
[C-]#[N+]CCC(C)CS,18
CCCC/N=C\C=S,22

isomer,energy
O=C1CC=C(F)C1=O,0
O=C1C=CC(F)=C1O,8
O=C1C(O)=CC=C1F,10
O=C=C(F)/C=C\C=O,30